Calculated reactions (gas phase, no zero-point energy; relative to separate molecules; closed-shell steps only)

COCO[C:2](C)(/C=[CH:1]/C)[O:3][CH3:4] → COCO/[C:2](C)=C/[CH2:1]C.[O:3]=[CH2:4] (loss of formaldehyde): broken C2-O3, C4-H5; formed C1-H5; Ea = 194 ± 2 kJ/mol

COC[O:4][C:3](C)(OC)/[CH:2]=[CH:1]/C → COC[O:4][C@H:2]1[C@H:1](C)[C@:3]1(C)OC (rearrangement): broken C3-O4; formed C1-C3, C2-O4; Ea = 309 ± 2 kJ/mol

C/C=C/C(C)(OC)[O:1][CH2:2][O:3][CH3:4] → C/C=C/C(C)(OC)[O:1][CH3:4].[CH2:2]=[O:3] (loss of formaldehyde): broken O1-C2, O3-C4; formed O1-C4; Ea = 345 ± 2 kJ/mol

C/C=[CH:1]/[C:2](OC)(OCOC)[CH3:3] → CC=[C:1]=[C:2](OC)OCOC.[CH4:3] (loss of methane): broken C1-H4, C2-C3; formed C3-H4; Ea = 466 ± 2 kJ/mol

CC(C(C)C)=[C:2]=C(C)[SH:1] → CC(=[S:1])/[CH:2]=C(/C)C(C)C ([1,3] hydrogen shift): broken S1-H3; formed C2-H3; Ea = 184 ± 3 kJ/mol

CC([SH:1])=[C:2]=[C:3](C)C(C)C → CC1=[C:2]([CH:3](C)C(C)C)[S:1]1 (rearrangement): broken S1-H4; formed S1-C2, C3-H4; Ea = 225 ± 3 kJ/mol

CC(=C=[C:1](C)[SH:2])[CH:3](C)C → CC(C#[C:1]C)=[C:3](C)C.[SH2:2] (loss of hydrogen sulfide): broken C1-S2, C3-H4; formed S2-H4; Ea = 242 ± 3 kJ/mol

CC(C)C(=C=[C:1](C)[SH:2])[CH3:3] → CC(C)C(C#[C:1]C)=[CH2:3].[SH2:2] (loss of hydrogen sulfide): broken C1-S2, C3-H4; formed S2-H4; Ea = 248 ± 3 kJ/mol

CC(=C=[C:2](C)[CH:3](C)C)[SH:1] → CC(C#[C:2]C)=[S:1].C[CH2:3]C (fragmentation): broken S1-H4, C2-C3; formed C3-H4; Ea = 330 ± 3 kJ/mol

CC(=C=[C:2](C(C)C)[CH3:3])[SH:1] → CC(C#[C:2]C(C)C)=[S:1].[CH4:3] (loss of methane): broken S1-H4, C2-C3; formed C3-H4; Ea = 331 ± 3 kJ/mol

C1C[CH:2]([Br:1])[S:3]C1 → C1C[CH-:2][S+:3]([Br:1])C1 ([1,2] shift of a group): broken Br1-C2; formed Br1-S3; Ea = 140 ± 2 kJ/mol

C1C[CH2:3][CH:2]([Br:1])S1 → C1C[CH:3]=[CH:2]S1.[BrH:1] (loss of hydrogen bromide): broken Br1-C2, C3-H4; formed Br1-H4; Ea = 165 ± 2 kJ/mol

C1C[CH2:3][CH:2]([Br:1])S1 → C1C[CH:3]([Br:1])[CH2:2]S1 (rearrangement): broken Br1-C2, C3-H4; formed Br1-C3, C2-H4; Ea = 266 ± 2 kJ/mol

C1S[CH:2]([Br:1])[CH2:3][CH2:4]1 → C1S[CH:2]([CH2:3][Br:1])[CH2:4]1 (rearrangement): broken Br1-C2, C3-C4; formed Br1-C3, C2-C4; Ea = 342 ± 2 kJ/mol

CS[C@@]1(F)S[NH:1][C@H]1[SH:2] → CS[C@@]1(F)S[NH2+:1][C@H]1[S-:2] ([1,3] hydrogen shift): broken S2-H3; formed N1-H3; Ea = 127 ± 2 kJ/mol

F[C@@:3]1([S:2][CH3:1])[C@H](S)N[S:4]1 → F[C@@:3]1([CH3:1])[C@H](S)N[S:4][S:2]1 (rearrangement): broken C1-S2, C3-S4; formed C1-C3, S2-S4; Ea = 292 ± 3 kJ/mol

C([BH2:1])[C:2]1([Br:3])NS1 → C([BH2-:1][Br:3])[C:2]1=[NH+]S1 ([1,3] shift of a group): broken C2-Br3; formed B1-Br3; Ea = 61 ± 2 kJ/mol

BC[C:1]1([Br:2])S[NH:3]1 → BC[C:1]1=[N:3]S1.[BrH:2] (loss of hydrogen bromide): broken C1-Br2, N3-H4; formed Br2-H4; Ea = 155 ± 2 kJ/mol

B[CH2:1][C:2]1([Br:3])NS1 → B/[CH:1]=[C:2]1\NS1.[BrH:3] (loss of hydrogen bromide): broken C1-H4, C2-Br3; formed Br3-H4; Ea = 205 ± 2 kJ/mol

C/C(C#[C:2]O)=C(\C)[CH2:1]C → CC(=C=[CH:2]O)/C(C)=[CH:1]/C ([1,5] hydrogen shift): broken C1-H3; formed C2-H3; Ea = 177 ± 2 kJ/mol

C/C(C#[C:2]O)=C(\C)[CH2:1]C → CC(=C=[CH:2]O)/C(C)=[CH:1]\C ([1,5] hydrogen shift): broken C1-H3; formed C2-H3; Ea = 186 ± 2 kJ/mol

CC/C(=C(/C)C#[C:2]O)[CH3:1] → CCC(C(C)=C=[CH:2]O)=[CH2:1] ([1,5] hydrogen shift): broken C1-H3; formed C2-H3; Ea = 292 ± 2 kJ/mol

C/C(C#[C:3]O)=C(\C)[CH2:2][CH3:1] → CC(=C=[C:3](O)[CH3:1])C(C)=[CH2:2] ([1,5] shift of a group): broken C1-C2; formed C1-C3; Ea = 311 ± 2 kJ/mol

C[C:1]1=C([SH:2])CS1.FC1(CCl)[CH:3]=[CH:4]1 → C[C@:1]1([C@H:3]2[C@](F)(CCl)[CH2:4]2)SCC1=[S:2] (addition): broken S2-H5; formed C1-C3, H5-C4; Ea = 69 ± 4 kJ/mol

FC1(CCl)[CH:3]=[CH:4]1.S[C:2]1=C([CH3:1])SC1 → F[C@]1(CCl)[CH2:3][C@@H:4]1[C@:2]1(S)CSC1=[CH2:1] (addition): broken C1-H5; formed C2-C4, H5-C3; Ea = 109 ± 4 kJ/mol

FC1(CCl)[CH:3]=[CH:4]1.S[C:2]1=C([CH3:1])SC1 → F[C@]1(CCl)[CH2:3][C@H:4]1[C@:2]1(S)CSC1=[CH2:1] (addition): broken C1-H5; formed C2-C4, H5-C3; Ea = 113 ± 4 kJ/mol

CC1=C([SH:1])CS1.FC1(CCl)[CH:2]=[CH:3]1 → CC1=C([S:1][C@@H:3]2[C@@](F)(CCl)[CH2:2]2)CS1 (addition): broken S1-H4; formed S1-C3, H4-C2; Ea = 183 ± 4 kJ/mol

C[CH:1]1C[N:2]1[F:3] → C[C:1]1=[N:2]C1.[FH:3] (loss of hydrogen fluoride): broken C1-H4, N2-F3; formed F3-H4; Ea = 233 ± 2 kJ/mol

CC1[CH2:1][N:2]1[F:3] → CC1[CH:1]=[N:2]1.[FH:3] (loss of hydrogen fluoride): broken C1-H4, N2-F3; formed F3-H4; Ea = 234 ± 2 kJ/mol

C[CH:1]1[CH2:2][N:3]1F → C[C:1]([CH3:2])=[N:3]F (rearrangement): broken C1-H4, C2-N3; formed C2-H4; Ea = 237 ± 9 kJ/mol

F[N:3]1C[CH:2]1[CH3:1] → F[NH:3]C[CH:2]=[CH2:1] (rearrangement): broken C1-H4, C2-N3; formed N3-H4; Ea = 248 ± 2 kJ/mol